Calculated reaction path (gas phase, electronic energies; ±1.7 kJ/mol)

C[C@@H]1C[C@@H]2C[C@@H](O)[C@@]1(C)O2 → C=C1[C@H](C)C[C@@H](O)C[C@H]1O

24
reactant, positions in Å
C -1.2 1.6 0.8
C -0.0 1.2 -0.0
C -0.3 1.0 -1.5
C 0.2 -0.5 -1.7
C -0.8 -1.4 -1.0
C -0.3 -1.3 0.5
O 0.3 -2.4 1.0
C 0.7 -0.1 0.4
C 1.7 0.0 1.5
O 1.4 -0.5 -0.8
H -1.6 2.6 0.5
H -2.1 0.9 0.6
H -1.0 1.6 1.8
H 0.7 2.0 0.1
H 0.3 1.6 -2.2
H -1.3 1.1 -1.8
H 0.5 -0.8 -2.7
H -1.8 -1.1 -1.1
H -0.7 -2.4 -1.3
H -1.2 -1.0 1.2
H 1.0 -2.6 0.4
H 1.1 0.4 2.4
H 2.4 0.8 1.3
H 2.1 -0.9 1.8

24
transition state, 301 kJ/mol above the reactant
C -1.6 1.4 0.7
C -0.1 1.2 0.1
C -0.1 1.0 -1.4
C 0.4 -0.4 -1.6
C -0.6 -1.4 -0.9
C -0.2 -1.3 0.6
O 0.6 -2.4 0.9
C 0.4 0.0 0.8
C 1.6 0.1 1.6
O 1.6 -0.6 -1.0
H -2.0 2.4 0.2
H -2.2 0.6 0.4
H -1.6 1.5 1.8
H 0.5 2.1 0.4
H 0.6 1.7 -1.8
H -1.1 1.2 -1.8
H 0.4 -0.7 -2.7
H -1.7 -1.1 -1.1
H -0.5 -2.4 -1.2
H -1.1 -1.4 1.2
H 1.3 -2.3 0.2
H 1.9 1.1 1.9
H 1.9 -0.1 0.4
H 1.9 -0.7 2.2

24
product, 49 kJ/mol relative to the reactant
C -1.7 1.4 0.6
C -0.2 1.2 0.2
C 0.0 1.0 -1.3
C 0.3 -0.4 -1.6
C -0.6 -1.4 -0.8
C -0.2 -1.3 0.7
O 0.7 -2.4 1.0
C 0.4 0.1 1.0
C 1.4 0.2 1.9
O 1.7 -0.8 -1.4
H -2.1 2.3 0.1
H -2.3 0.6 0.3
H -1.8 1.6 1.7
H 0.4 2.1 0.5
H 0.9 1.6 -1.6
H -0.9 1.3 -1.8
H 0.2 -0.6 -2.7
H -1.6 -1.1 -1.0
H -0.4 -2.4 -1.2
H -1.1 -1.5 1.3
H 1.4 -2.3 0.4
H 1.8 1.2 2.1
H 2.0 -0.3 -0.6
H 1.8 -0.6 2.4

Bond lengths, start to saddle to product (Å; atoms in order): C8-O10 1.44, 2.21, 2.89; C9-H23 1.09, 1.28, 2.66; O10-H23 2.66, 1.54, 0.96